Calculated reactions, lowest barriers found (electronic energies, gas phase; reactants and products apart; closed-shell steps only; machine-learned potential)

From C=COC1NS1.ClC1=CPCO1
* C[C@@H](O[C@@H]1NS1)[C@]1(Cl)C=PCO1, activation energy 26.6 ± 0.9 kcal/mol   energy change -29.4 ± 0.8 kcal/mol
* Cl[C@@]1(CCO[C@@H]2NS2)C=PCO1, activation energy 30.3 ± 0.8 kcal/mol   energy change -28.4 ± 0.8 kcal/mol
* Cl[C@@]1(CCO[C@H]2NS2)C=PCO1, activation energy 31.4 ± 0.8 kcal/mol   energy change -28.6 ± 0.8 kcal/mol

* * *

From CO/C(CS)=C(\C)CBr
* C=C(C)C(Br)(CS)OC, activation energy 33.7 ± 0.7 kcal/mol   energy change -0.5 ± 0.7 kcal/mol
* CO[C@@]1([C@@H](C)CBr)CS1, activation energy 43.9 ± 0.7 kcal/mol   energy change -2.1 ± 0.6 kcal/mol
* C=C(OC)/C(C)=C/Br.S, activation energy 55.8 ± 0.6 kcal/mol   energy change +15.8 ± 0.6 kcal/mol
* CC(=C=CS)CBr.CO, activation energy 75.3 ± 0.6 kcal/mol   energy change +29.6 ± 0.6 kcal/mol

* * *

From C=CC(C)CN(C)C(C)C
* C[C@@H]1CN(C)C(C)(C)[C@@H]1C, activation energy 84.5 ± 0.8 kcal/mol   energy change -20.2 ± 0.7 kcal/mol

* * *

From O=C(F)C1=C(O)CCN1
* O=C1CCN/C1=C(/O)F, activation energy 11.2 ± 0.6 kcal/mol   energy change +8.7 ± 0.6 kcal/mol
* C=[NH+]/C(C(=C)O)=C(\[O-])F, activation energy 65.5 ± 0.6 kcal/mol   energy change +33.1 ± 0.6 kcal/mol
* OC1=CCN/C1=C(/O)F, activation energy 85.4 ± 0.7 kcal/mol   energy change +27.7 ± 0.6 kcal/mol
* OC1=C2N(CC1)C2(O)F, activation energy 89.0 ± 0.7 kcal/mol   energy change +67.1 ± 0.6 kcal/mol
* CCNC(=C=O)C(=O)F, activation energy 91.0 ± 0.6 kcal/mol   energy change +15.6 ± 0.6 kcal/mol
* O=C(F)C1=NCCC1O, activation energy 115.9 ± 2.1 kcal/mol   energy change +4.1 ± 0.6 kcal/mol

* * *

From OC1=NCC1Cl
* C=N/C(O)=C/Cl, activation energy 34.5 ± 0.4 kcal/mol   energy change +0.7 ± 0.4 kcal/mol
* O=C1NCC1Cl, activation energy 49.5 ± 0.4 kcal/mol   energy change -14.9 ± 0.4 kcal/mol
* O[C@@]1(Cl)[C@@H]2CN21, activation energy 64.5 ± 0.4 kcal/mol   energy change +29.4 ± 0.4 kcal/mol
* OC1=NC1CCl, activation energy 65.8 ± 2.1 kcal/mol   energy change +17.6 ± 0.4 kcal/mol
* OC1=CCN1Cl, activation energy 73.7 ± 2.0 kcal/mol   energy change +35.7 ± 0.4 kcal/mol
* O=C=NCCCl, activation energy 75.0 ± 0.4 kcal/mol   energy change -25.9 ± 0.4 kcal/mol
* O[C@@H]1N2C[C@@]12Cl, activation energy 88.6 ± 2.1 kcal/mol   energy change +33.4 ± 0.4 kcal/mol

* * *

From C=C=C(C)C(C=C(C)C)CO
* C#C[C@@]1(C)[C@H](CO)[C@H]1C(C)C, activation energy 48.4 ± 0.4 kcal/mol   energy change +6.8 ± 0.4 kcal/mol
* CC(C)=CC1(CO)C(C)=C1C, activation energy 78.5 ± 2.0 kcal/mol   energy change +11.6 ± 0.4 kcal/mol

* * *

From CC(=S)N1SN1Cl.CC(C)=CSN
* C=C(C)[C@@H](SN)[C@](C)(S)N1SN1Cl, activation energy 26.0 ± 0.9 kcal/mol   energy change -13.5 ± 0.9 kcal/mol

* * *

From CC1=CCC1Cl
* C=C/C(C)=C/Cl, activation energy 32.9 ± 0.4 kcal/mol   energy change -7.6 ± 0.4 kcal/mol
* C[C@@]1(Cl)[C@@H]2C[C@@H]21, activation energy 52.7 ± 0.4 kcal/mol   energy change +17.1 ± 0.4 kcal/mol
* CC1=CC=C1.Cl, activation energy 68.5 ± 0.4 kcal/mol   energy change +55.5 ± 0.4 kcal/mol
* C=C1C=CC1Cl.[H][H], activation energy 86.4 ± 0.4 kcal/mol   energy change +39.9 ± 0.4 kcal/mol